Isomers, calculated energies in kJ/mol (electronic energies, gas phase; best shapes found; from a machine-learned potential)

| isomer | energy |
|---|---|
| Cc1c(N)c[nH]c1CO | 0 |
| CC1=C(N)CN=C1CO | 13 ± 3 |
| CC1=C(N)C=NC1CO | 32 ± 3 |
| CC1=C(CO)NCC1=N | 39 ± 3 |

| isomer | energy |
|---|---|
| CC(=C=N)/C=N/S | 0 |
| C=C=C(N)/C=N/S | 41 ± 9 |
| CC1=C(N)C1N=S | 155 ± 9 |
| C=C1[C@@H]2N(S)[C@]12N | 221 ± 9 |

| isomer | energy |
|---|---|
| CCC(C)(N)SP(C)C | 0 |
| CCC(C)(N)P(C)SC | 22 ± 3 |
| CCC(N)(SC)P(C)C | 73 ± 3 |
| CS[C@@H](C)[C@@H](N)P(C)C | 80 ± 3 |

| isomer | energy |
|---|---|
| CC[C@@]1(C)CSC[C@@H]1C | 0 |
| CC[C@@]1(C)CSC[C@H]1C | 1 ± 3 |
| C=C(C)C(C)(CC)CS | 80 ± 3 |
| CC1(C)CCC1(C)CS | 84 ± 3 |